Substituent effects on [R]C(O)C(=O)CC#CC ([1,3] hydrogen shift), calculated (gas phase, no zero-point energy; closed-shell steps only; lowest routes found; ±0.6 kcal/mol)

R = cyano: CC#CCC(=O)C(O)C#N → CC#C/C=C(/O)C(O)C#N

| R | barrier (kcal/mol) | reaction energy (kcal/mol) |
|---|---|---|
| trimethylsilyl | 66.0 | 10.5 |
| methoxymethyl | 66.4 | 5.6 |
| fluoro | 68.1 | 6.8 |
| amino | 69.3 | 4.9 |
| cyano | 69.3 | 7.6 |